C=C=CS(C)=O with 6 partners: lowest computed barriers found (gas phase, electronic energies; relative to separate molecules; machine-learned potential, ±0.6 kcal/mol)

barrier and reaction energy in kcal/mol
formonitrile oxide → C=C1ON=CC1S(C)=O   11.4   -60.1
hydrazine → [CH2-]/C(=C\[S+](C)O)NN   11.9   -14.2
hydrogen sulfide → [CH2-]/C(S)=C/[S+](C)O   17.8   -11.7
phosphine → [CH2-]C1=C[S+](C)O[PH3]1   22.5   +1.7
formic acid → C=C(CS(C)=O)OC=O   30.5   -27.2
boron trifluoride → CS(=O)/C=C(\F)CB(F)F   34.8   +5.6